Calculated reactions, lowest barriers found (gas phase, no zero-point energy; reactants and products apart; machine-learned potential, ±2 kJ/mol)

**CO.N#CCC=O**
1. COC(O)CC#N; ΔE -76 kJ/mol   Ea = 115 kJ/mol
2. COC(=N)CC=O; ΔE -62 kJ/mol   Ea = 221 kJ/mol
3. CC#N.COC=O; ΔE -80 kJ/mol   Ea = 236 kJ/mol
4. N#CCC(O)CO; ΔE -94 kJ/mol   Ea = 304 kJ/mol
5. C.N#CCC(=O)O; ΔE -132 kJ/mol   Ea = 330 kJ/mol

**N#CCOC(F)(F)F.O**
1. N=C(O)COC(F)(F)F; ΔE -64 kJ/mol   Ea = 224 kJ/mol